Loss of formaldehyde: 7 computed examples (electronic energies, gas phase; products apart; closed-shell steps only; ±0.6 kcal/mol)

barrier, reaction energy in kcal/mol
C=C(C(=S)OC)N(C)C → C=O.CC(=C=S)N(C)C: 73.1, 30.9
CC/C(C)=C(/Br)NOC → C=O.CCC(C)C(=N)Br: 22.9, -31.6
C=C1N[C@@H]1[C@]1(OCO)CN1 → C=C1N[C@@H]1[C@]1(O)CN1.C=O: 52.9, 14.6
CSN(C)S/C(=C/CN)CO → C=O.CSN(C)S/C=C/CN: 102.6, 21.2
C/C(Cl)=C(/S)CN(C)CO → C=O.CNC/C(S)=C(\C)Cl: 44.9, 19.8
CON(C#CN)CN → C=O.NC=C=NCN: 19.9, -29.9
CC(=N)C(C)CO → C=O.CCC(C)=N: 95.1, 22.1